Computed reactions, easiest found (electronic energies, gas phase; products apart; closed-shell steps only; from a machine-learned potential)

# COCOC(=O)OCC(C)=O
→ COCOC(=O)O/C=C(/C)O: energy change 8.2 ± 0.5 kcal/mol; Ea = 77.8 ± 0.5 kcal/mol
→ C.CC(=O)COC(=O)OC=O: energy change -3.5 ± 0.4 kcal/mol; Ea = 88.7 ± 2.1 kcal/mol
→ C.COCOC(=O)OC=C=O: energy change 36.9 ± 0.4 kcal/mol; Ea = 93.7 ± 0.4 kcal/mol
# COC(=O)OCC(N)=O
→ COC(=O)OCC(=N)O: energy change 12.1 ± 0.6 kcal/mol; Ea = 47.4 ± 0.6 kcal/mol
→ COC1(O)NC(=O)CO1: energy change 12.1 ± 0.6 kcal/mol; Ea = 56.0 ± 0.6 kcal/mol
→ COC1(O)OCC(=N)O1: energy change 25.7 ± 0.6 kcal/mol; Ea = 59.3 ± 0.6 kcal/mol
→ COC1(O)OC=C(N)O1: energy change 39.9 ± 0.6 kcal/mol; Ea = 59.7 ± 0.6 kcal/mol
→ COC(=O)COC(N)=O: energy change -2.0 ± 0.6 kcal/mol; Ea = 64.8 ± 0.7 kcal/mol
→ COC(=O)O/C=C(\N)O: energy change 26.1 ± 0.6 kcal/mol; Ea = 68.0 ± 0.6 kcal/mol
→ COC(=O)NC(=O)CO: energy change 6.0 ± 0.6 kcal/mol; Ea = 72.2 ± 0.6 kcal/mol
→ COC(=O)OC.N=C=O: energy change 16.5 ± 0.6 kcal/mol; Ea = 89.9 ± 0.6 kcal/mol
→ C=O.COC(=O)C(N)=O: energy change 28.3 ± 0.6 kcal/mol; Ea = 103.8 ± 0.6 kcal/mol
# C#CCOC(=O)OCc1ccc(OC)cc1
→ COc1ccc(COC2(O)C=C=CO2)cc1: energy change 55.5 ± 0.7 kcal/mol; Ea = 97.9 ± 0.7 kcal/mol